Calculated reaction path (gas phase, no zero-point energy; ±0.5 kcal/mol)

CN(N)C1CC1=S → CN(N)[C@]12C[C@H]1S2

Reactant (Å):
C 0.844 0.749 -1.463
N 0.089 0.725 -0.221
N 0.702 1.623 0.704
C 0.013 -0.608 0.300
C -1.214 -0.976 1.142
C -1.050 -1.473 -0.229
S -1.635 -2.281 -1.473
H 0.362 0.084 -2.176
H 1.882 0.419 -1.319
H 0.850 1.765 -1.847
H 0.035 1.797 1.444
H 1.517 1.181 1.130
H 0.956 -1.087 0.576
H -1.956 -0.202 1.288
H -1.081 -1.670 1.962

Transition state (Å), 44.2 kcal/mol above it:
C 0.818 0.868 -1.482
N 0.354 0.742 -0.109
N 1.007 1.588 0.820
C -0.231 -0.380 0.281
C -1.262 -0.970 1.178
C -0.850 -1.536 -0.196
S -1.412 -2.378 -1.519
H 0.244 0.176 -2.096
H 1.881 0.629 -1.550
H 0.662 1.890 -1.814
H 0.308 1.974 1.439
H 1.654 1.040 1.377
H 0.349 -1.681 0.220
H -2.219 -0.460 1.164
H -0.993 -1.455 2.106

Product (Å), at 3.5 kcal/mol:
C 1.229 0.463 -1.311
N 0.652 0.543 0.020
N 0.419 1.913 0.352
C -0.457 -0.270 0.214
C -0.887 -1.056 1.410
C -0.709 -1.678 0.050
S -1.860 -0.686 -0.928
H 1.446 -0.576 -1.540
H 2.146 1.043 -1.315
H 0.547 0.856 -2.072
H -0.471 2.205 -0.050
H 0.322 1.963 1.357
H -0.086 -2.482 -0.298
H -1.887 -0.939 1.808
H -0.093 -1.258 2.120

Changing bonds at start, saddle and product (Å; atoms numbered as listed): C4–H13 1.09, 1.43, 2.30; C4–S7 2.94, 2.94, 1.86; C6–H13 2.20, 1.28, 1.07